Computed reactions, easiest found (electronic energies, gas phase; products apart)

Reactant: O=C=C1C(=O)N=C1F
Product: O=C=C=C(F)N=C=O
Reaction energy: -10.7 ± 0.6 kcal/mol
Barrier: 7.6 ± 0.6 kcal/mol

Reactant: O=C=C1C(=O)N=C1F
Product: N#CF.O=C=C=C=O
Reaction energy: 9.8 ± 0.6 kcal/mol
Barrier: 40.0 ± 0.6 kcal/mol

Reactant: O=C=C1C(=O)N=C1F
Product: O=C1N=C(F)C12[C]O2
Reaction energy: 61.9 ± 0.6 kcal/mol
Barrier: 76.2 ± 2.1 kcal/mol